Hydrogen transfer between molecules: 6 computed examples (gas phase, electronic energies; relative to separate molecules; products in contact)

(reaction energy; kcal/mol)
- O=C1C=CC(=O)C(C(F)F)=C1.S → O=C1C=CC(=[OH+])C(C(F)F)=C1.[SH-]: 32 ± 2
- C=CC1=NNC1.SC1=CCCS1 → C/C=C1/C[NH+]=N1.[S-]C1=CCCS1: 25 ± 2
- O=C1C=CC(=O)C(OC(F)(F)F)=C1.S → O=C1C=CC(O)=C/C1=[O+]\C(F)(F)F.[SH-]: 31 ± 2
- C=C(O)NNC.S=C1CCSN1 → CN/[NH+]=C(/C)O.[S-]C1=NSCC1: -21 ± 1
- CNC.O=C1C=CC(=O)C(S)=C1 → C=[NH+]C.[O-]c1ccc(O)cc1S: 27 ± 2
- CP(C)C1=CC(=O)C=CC1=O.CS → CP(C)C1=CC(=O)C=CC1=[OH+].C[S-]: 25 ± 2